Isomers by computed energy, eV (gas phase, electronic energies; best shapes found; machine-learned potential)

isomer,energy
CC1=N[C@H](O)C[C@]1(F)C(C)C,0.00
C/C(=N/C=O)C(C)(F)C(C)C,0.33 ± 0.03
C[C@H]1COC=N[C@H](C)[C@@]1(C)F,0.47 ± 0.03

isomer,energy
COCC(C)/C=C\C=O,0.00
C=C/C=C\C(OC)OC,0.66 ± 0.02
CO/C=C\C=C/COC,0.82 ± 0.02

isomer,energy
CP(C)/C=C/C=C/C(F)F,0.00
CP1CC1/C=C/CC(F)F,0.12 ± 0.03
CP(C)C/C=C\C=C(F)F,0.18 ± 0.03
CP1CC1/C=C\CC(F)F,0.19 ± 0.03

isomer,energy
C=CC(C)(O)N(C)C,0.00
C/C(=C\CO)N(C)C,0.06 ± 0.02
C[C@H]([C@H]1CO1)N(C)C,0.69 ± 0.02

isomer,energy
C/C(Br)=C\S(C)(=O)=O,0.00
CS(=O)(=O)[C@H]1C[C@H]1Br,0.35 ± 0.03
C=C(Br)C=S(C)(=O)O,1.75 ± 0.02
C=S(=O)(O)/C=C(\C)Br,2.02 ± 0.02

isomer,energy
C/N=C/CNO,0.00
C/N=C\CNO,0.25 ± 0.02
CNC1CNO1,0.46 ± 0.02
C/[NH+]=C\CN[O-],1.37 ± 0.09

isomer,energy
CCC(C)=O,0.00
C=C(C)OC,0.91 ± 0.01
[CH2-][O+]=C(C)C,3.02 ± 0.01

isomer,energy
CC(C)=C(C)C=N,0.00
C=C(C)/C(C)=C/N,0.02 ± 0.02
C=C(C)C(C)C=N,0.17 ± 0.02
C=C1C(N)C1(C)C,1.15 ± 0.02

isomer,energy
CC(=O)/C=C/C=C\N,0.00
CC(=O)C/C=C\C=N,0.26 ± 0.02
N/C=C\C1CC(=O)C1,0.55 ± 0.03
C=C([O-])C/C=C\C=[NH2+],2.47 ± 0.09

isomer,energy
C/C=C/C(=C=S)C=O,0.00
CC1C=C(C=O)C1=S,0.32 ± 0.02
C[C@H]1[C@@H]2C(=S)[C@]12C=O,1.07 ± 0.02